Partners for COCCC#N: lowest computed barriers found (gas phase, no zero-point energy; relative to separate molecules; closed-shell steps only; ±3 kJ/mol)

- methylborane → CBN=CCCOC (barrier 21 kJ/mol, reaction energy -156 kJ/mol)
- formonitrile oxide → COCCc1ncno1 (barrier 61 kJ/mol, reaction energy -223 kJ/mol)
- methylenetrimethylphosphorane → COCCC1=NP(C)(C)(C)C1 (barrier 68 kJ/mol, reaction energy -29 kJ/mol)
- formic acid → COCCC(=N)OC=O (barrier 109 kJ/mol, reaction energy 0 kJ/mol)
- phosphaethene → COCC=C=NPC (barrier 115 kJ/mol, reaction energy -31 kJ/mol)
- hydrogen bromide → COCCC(=N)Br (barrier 116 kJ/mol, reaction energy -21 kJ/mol)
- cyclopentadiene → COCCC1=N[C@@H]2C=C[C@H]1C2 (barrier 121 kJ/mol, reaction energy -12 kJ/mol)
- phenol → COCCC(=N)C1C=CC=CC1=O (barrier 136 kJ/mol, reaction energy 58 kJ/mol)
- furan → COCCC1=N[C@@H]2C=C[C@H]1O2 (barrier 145 kJ/mol, reaction energy 59 kJ/mol)
- methyl vinyl ether → COCC=C=NC(C)OC (barrier 171 kJ/mol, reaction energy 21 kJ/mol)
- aniline → COCCC1=N[C@]2(N)C=C[C@H]1C=C2 (barrier 187 kJ/mol, reaction energy 101 kJ/mol)
- 1-methoxybutadiene → CO/C=C\C(C)N=C=CCOC (barrier 196 kJ/mol, reaction energy 40 kJ/mol)
- hydrogen sulfide → COCCC(=N)S (barrier 201 kJ/mol, reaction energy -22 kJ/mol)
- hydrazine → COCCC(=N)NN (barrier 205 kJ/mol, reaction energy -72 kJ/mol)
- methanethiol → COCCC(=N)SC (barrier 212 kJ/mol, reaction energy -38 kJ/mol)
- methanol → COCCC(=N)OC (barrier 218 kJ/mol, reaction energy -51 kJ/mol)
- nitrone → CON(C)COCCC#N (barrier 304 kJ/mol, reaction energy -58 kJ/mol)
- trimethylphosphine → COCC/C(C)=N/P(C)C (barrier 369 kJ/mol, reaction energy -40 kJ/mol)
- 2-methoxybutadiene → C=CC(=C)OCC(=N)CCOC (barrier 393 kJ/mol, reaction energy -25 kJ/mol)